Isomers, calculated energies in kJ/mol (gas phase, no zero-point energy; best shapes found)

isomer,energy
C=N[C@]1(C)S[C@@H](C)C[C@H]1C,0
CC1=NC[C@]1(C)C[C@@H](C)S,73 ± 3
C=C(CC(C)S)/C(C)=N\C,76 ± 3
C=N/C(C)=C(\C)CC(C)S,76 ± 3
C/N=C(\C)[C@]1(C)C[C@]1(C)S,95 ± 3

isomer,energy
COC(=O)C(C)O,0
COC(C)C(=O)O,12 ± 1
COC(C)=C(O)O,112 ± 1